Calculated relative energies of isomers, kJ/mol (electronic energies, gas phase; best shapes found; ±3 kJ/mol)

isomer,energy
C=C1SCPC/C1=C(\C)C=O,0
CC(=C=O)C1=C(C)SCPC1,8
C=PCC(C(C)=S)C(C)=C=O,93
C=C1SCPC[C@]12C(=O)[C@H]2C,99

---

isomer,energy
CCC1=CC(C)NN1,0
CCC1=[NH+][N-]C(C)C1,54
C/C=C\[C-](CC)[NH+]=N,98